Calculated reactions, lowest barriers found (gas phase, electronic energies; reactants and products apart; closed-shell steps only)

product, barrier, reaction energy (kcal/mol)

Reactions of O=C(C=S)CO
O=C1SC1CO	44.3 ± 0.5	+0.6 ± 0.4
O=C/C(O)=C\S	44.9 ± 2.0	-5.4 ± 0.4
O=C1COC1S	46.2 ± 0.5	+10.0 ± 0.4
OCC12[CH-][S+]1O2	52.0 ± 2.0	+28.3 ± 0.4
OC1(C=S)CO1	58.8 ± 0.5	+16.5 ± 0.4
O/C=C(/O)C=S	68.3 ± 0.5	-0.2 ± 0.4
OCC(O)=C=S	70.4 ± 2.1	+18.1 ± 0.5

---

Reactions of CC(PCC#N)SON([SiH3])Cl
CC(PCC#N)SON[SiH2]Cl	35.4 ± 0.8	-59.9 ± 0.8
C=C=N.CC(=P)SON([SiH3])Cl	59.2 ± 0.8	+49.8 ± 0.8

---

Reactions of CC1=NCC1OC(=O)F
C=N/C(C)=C/OC(=O)F	32.9 ± 0.6	+0.3 ± 0.6
CC1=CCN1OC(=O)F	64.2 ± 0.7	+40.1 ± 0.6
CC1=NC=C1.O=C(O)F	67.1 ± 0.7	+48.3 ± 0.6
C[C@]12N=C[C@H]1O[C@H](F)O2	70.6 ± 0.6	+13.6 ± 0.6
C=C1[C@H]2CN1[C@](O)(F)O2	73.8 ± 0.6	+31.6 ± 0.6
C=C1NCC1OC(=O)F	76.3 ± 0.6	+5.9 ± 0.6
C[C@]12N=C[C@H]1O[C@]2(O)F	83.0 ± 0.7	+26.3 ± 0.6

---

Reactions of C=C1ONCC1(C)F
CC1(F)CNCC1=O	35.7 ± 2.1	-41.6 ± 0.6
C=C1CNOC1=C.F	55.8 ± 0.6	+15.9 ± 0.6
C=C1ONC=C1C.F	60.5 ± 0.6	+7.0 ± 0.6

---

Reactions of C[C@H]1CN[C@H](C#N)O1
CC(O)C/N=C/C#N	66.6 ± 0.6	+5.5 ± 0.6
C=CCNC(O)C#N	66.7 ± 0.6	+14.6 ± 0.6
CC(O)C/N=C\C#N	68.3 ± 0.6	+5.7 ± 0.6
CC(=O)CNC=C=N	74.8 ± 0.6	+23.3 ± 0.6
C/C=C/NC(O)C#N	79.0 ± 0.6	+7.5 ± 0.6

---

Reactions of CCCC(C)(F)CCl
CCC/C(C)=C\Cl.F	59.2 ± 0.6	+15.1 ± 0.6
C=C(CCl)CCC.F	59.2 ± 0.6	+17.1 ± 0.6
CC/C=C(\C)CCl.F	61.3 ± 0.6	+15.5 ± 0.6
CCC/C(C)=C/Cl.F	62.1 ± 0.6	+15.3 ± 0.6
CCCCC(C)(F)Cl	73.2 ± 0.6	-1.5 ± 0.6
C[C@@H]1C[C@](C)(F)C1.Cl	82.7 ± 0.6	+18.6 ± 0.6
CCC(C)(CF)CCl	95.6 ± 0.6	+4.3 ± 0.6
C=C.CC(C)(F)CCl	96.3 ± 2.1	+24.4 ± 0.6

---

Reactions of C#CCNC=S
C=C=CSC=N	41.5 ± 0.4	+5.1 ± 0.4
C=C=C.N=C=S	59.6 ± 0.5	+6.8 ± 0.4
C1=CNCSC=1	68.7 ± 0.4	+15.5 ± 0.4
N=CSC1=CC1	74.1 ± 0.4	+23.7 ± 0.4
C=C=CNC=S	76.2 ± 0.5	-2.4 ± 0.4
S=C/C=C1/CN1	76.3 ± 0.4	+12.1 ± 0.4
C=C1CN1C=S	76.9 ± 0.4	+14.4 ± 0.4
C1=CSC=NC1	80.0 ± 0.6	-25.1 ± 0.4
C1=C2CNC2S1	82.0 ± 0.4	+31.7 ± 0.5
C#C.C1=NCS1	87.6 ± 0.4	+35.5 ± 0.4
C#C.C=NC=S	93.4 ± 0.4	+35.9 ± 0.4

---

Reactions of CC#CPCC.S=C(Br)C1CO1
CCP=C=C(C)[C@](S)(Br)[C@@H]1CO1	18.8 ± 0.8	-20.2 ± 0.8
CCP=C=C(C)[C@](S)(Br)[C@H]1CO1	22.0 ± 0.9	-21.7 ± 0.8
C/C=C(\PCC)S/C(Br)=C1\CO1	31.7 ± 0.8	-19.3 ± 0.8
CC#CP(Br)CC.S=CC1CO1	39.5 ± 2.2	-18.6 ± 0.8

---

Reactions of C=CC(C)(O)/C(O)=C(\S)CC
C/C=C(\C)O.CCC(S)=C=O	46.2 ± 0.9	+12.9 ± 0.8
C=CC(=C)/C(O)=C(\S)CC.O	72.1 ± 0.8	+10.7 ± 0.8
C.C=CC(=O)/C(O)=C(\S)CC	81.9 ± 0.8	+3.0 ± 0.8

---

Reactions of C=CC(C#CC)C(C)(Cl)Cl
C=C/C(C#CC)=C(/C)Cl.Cl	53.9 ± 0.7	+7.3 ± 0.7
C=CC(C#CC)C(=C)Cl.Cl	56.9 ± 0.7	+18.8 ± 0.7
C=C=C1[C@H](C(C)(Cl)Cl)[C@@H]1C	58.5 ± 0.7	+17.3 ± 0.7
C=C(Cl)Cl.C=CC=C=CC	64.5 ± 0.7	+26.9 ± 0.7
CC1=CC(C(C)(Cl)Cl)=CC1	68.9 ± 0.7	-35.5 ± 0.7

---

Reactions of CCC(C)(C=N)C(N)=C=N
C#N.CC/C(C)=C(/N)C=N	37.5 ± 0.7	-7.6 ± 0.7
C/C(C=N)=C(/N)C=N.C=C	50.0 ± 0.7	+7.4 ± 0.7
C[C@]1(C=N)CC[C@]1(N)C=N	52.2 ± 2.1	-7.6 ± 0.7
CC[C@]1(C)CN[C@]1(N)C#N	62.2 ± 2.1	-19.1 ± 0.7
C.CC/C(C=N)=C(\N)C#N	82.0 ± 0.8	-17.1 ± 0.7

---

Reactions of C#C[C@H]1CCC[C@@]1(O)OC
C#CC1CCCC1=O.CO	45.4 ± 0.4	+11.0 ± 0.4
C#CC(CCC)C(=O)OC	75.4 ± 0.4	-8.2 ± 0.4
C#CC1CCC=C1O.CO	76.0 ± 0.4	+22.2 ± 0.4